Loss of methane, calculated barrier and reaction energy (electronic energies, gas phase; products apart; closed-shell steps only)

(barrier, reaction energy; eV)
CCCCCCB(C)O>>C.CCCCCCB=O  2.70 ± 0.03  0.33 ± 0.03
CP(CF)/C(Cl)=C\N>>C.N=C/C(Cl)=P\CF  3.09 ± 0.02  1.31 ± 0.02
CN1CCCC(C)(N)C1=N>>C.CN1CCCC(=N)C1=N  3.41 ± 0.09  0.69 ± 0.03
CC(C)/C=C(\[SiH3])C1CC1>>C.C=C/C=C(\[SiH3])C1CC1  3.53 ± 0.09  0.79 ± 0.03
CC(=N)SC(C)(C)C(C)N>>C.CC(N)C(C)(C)SC#N  3.89 ± 0.09  0.30 ± 0.03
C#CC(C)(O)C(/C=C/C)=C/C>>C.C#CC(=O)C(/C=C/C)=C/C  4.04 ± 0.02  0.24 ± 0.02